Retro-[4+2] cycloaddition, calculated reaction energy and barrier (gas phase, electronic energies; products apart; closed-shell steps only; machine-learned potential, ±3 kJ/mol)

(reaction energy, barrier; kJ/mol)
CCC1(C)OCSC(C)=C1Cl>>C=O.CC/C(C)=C(\Cl)C(C)=S  132  183
CC1=N[C@@H]2CS[C@H]1O2>>C=S.Cc1cocn1  95  119
C/C=C1/OC=C=C(C)S1>>CC#CC=O.CC=C=S  40  128
CN1C=C(O)OCN1>>C/N=C/C(=O)O.C=N  -82  92
NC1=C=C(C=S)SCC1>>C=C.NC#CC(=S)C=S  141  225
CC1=C[C@@H]2CO[C@@]1(C)[C@@]2(C)Br>>C=O.CC1=C(C)C(C)(Br)C=C1  74  153
FC1=C=NOC(F)C1>>C=CF.O=NC#CF  215  278
CC1CCN=C(O)S1>>C=CC.C=NC(O)=S  179  224
C/C=C1/CN=CC(S)S1>>C=N/C=C/S.CC=C=S  178  238